Computed reactions and their energies (gas phase, electronic energies; reactants and products apart; ±0.6 kcal/mol)

reaction, reaction energy (kcal/mol)
C/C=C\OC=N.CC1=C(O)OO1 >> C/C=C\OC(N)OOC(C)=C=O  -22.7
C/C=C\OC=N.CC1=C(O)OO1 >> C=C1OO[C@]1(O)[C@@H](N)O/C=C\C  -24.6
C=CC(S)C(C)(C)N >> C/C=C\S.CC(C)=N  13.8
C=CC(S)C(C)(C)N >> C/C=C\S.C=C(C)N  17.6
C=CC(S)C(C)(C)N >> CC(C)(N)C1CCS1  -4.4
C=CC(S)C(C)(C)N >> C=CC=S.CC(C)N  19.7
C=CC(S)C(C)(C)N >> C=CC(S)C(=C)C.N  16.9
C=CC(S)C(C)(C)N >> C[C@H]1NC(C)(C)[C@@H]1S  1.7
C=CC(S)C(C)(C)N >> C.C=CC(S)C(C)=N  14.3